Computed reactions, easiest found (gas phase, electronic energies; reactants and products apart)

C=C/C=C/OC.COC(=O)OCSC

| product | barrier (kJ/mol) | reaction energy (kJ/mol) | kind |
|---|---|---|---|
| C/C=C\[C@@H](OC)[C@H](OC(=O)OC)SC | 212 ± 4 | -76 ± 4 | addition |

---

COC(=O)OCC(C)C.O=CO

| product | barrier (kJ/mol) | reaction energy (kJ/mol) | kind |
|---|---|---|---|
| COC(O)(OC=O)OCC(C)C | 72 ± 2 | 41 ± 2 | addition |
| CC(C)CO.COC(=O)OC=O | 196 ± 2 | 72 ± 2 |  |
| COC(=O)OCC(C)(C)C=O.O | 333 ± 2 | 36 ± 2 |  |

---

C=CC(=C)C.COC(=O)OCS(C)=O

| product | barrier (kJ/mol) | reaction energy (kJ/mol) | kind |
|---|---|---|---|
| C/C=C(/C)CC(OC(=O)OC)S(C)=O | 218 ± 9 | -104 ± 4 | addition |

---

COC(=O)OCSC.NN

| product | barrier (kJ/mol) | reaction energy (kJ/mol) | kind |
|---|---|---|---|
| COC(O)(NN)OCSC | 166 ± 3 | 12 ± 3 | addition |
| CO.CSCOC(=O)NN | 179 ± 3 | -15 ± 3 |  |

---

CC(C)(O)C(C)(F)N=S

| product | barrier (kJ/mol) | reaction energy (kJ/mol) | kind |
|---|---|---|---|
| C/C(F)=N/S.CC(C)=O | 126 ± 9 | -39 ± 9 | loss of acetone |
| C/C(F)=N/S.C=C(C)O | 127 ± 9 | 7 ± 9 |  |
| C/C(F)=N\S.CC(C)=O | 127 ± 9 | -27 ± 9 | loss of acetone |
| C/C(F)=N\S.C=C(C)O | 128 ± 9 | 19 ± 9 |  |
| CC1(F)NSOC1(C)C | 196 ± 9 | -54 ± 9 |  |
| CC1(C)ON(S)C1(C)F | 263 ± 9 | 105 ± 9 |  |

---

C#COC1CC(C)=CC1=N

| product | barrier (kJ/mol) | reaction energy (kJ/mol) | kind |
|---|---|---|---|
| C=C=O.CC1=CC(=N)C=C1 | 132 ± 3 | -69 ± 3 | loss of ketene |
| C=[C-]/[O+]=C1/CC(C)=CC1=N | 252 ± 3 | 126 ± 3 | [1,4] hydrogen shift |
| C#COC1C=C(C)C=C1N | 367 ± 3 | 25 ± 3 | [1,5] hydrogen shift |

---

CC(=O)[C@@H](C)[C@](C)(O)F

| product | barrier (kJ/mol) | reaction energy (kJ/mol) | kind |
|---|---|---|---|
| CC(=O)C(C)C(C)=O.F | 170 ± 3 | 40 ± 3 | loss of hydrogen fluoride |
| C=C(O)C(C)C(C)=O.F | 223 ± 3 | 82 ± 3 | loss of hydrogen fluoride |
| C=C(O)[C@@H](C)[C@](C)(O)F | 296 ± 3 | 39 ± 3 | [1,3] hydrogen shift |
| C=C(F)C(C)C(C)=O.O | 331 ± 3 | 102 ± 3 | loss of water |

---

COC(=O)OCC(F)F.O

| product | barrier (kJ/mol) | reaction energy (kJ/mol) | kind |
|---|---|---|---|
| COC(O)(O)OCC(F)F | 186 ± 3 | 21 ± 3 | addition |
| COC(=O)O.OCC(F)F | 217 ± 3 | 3 ± 3 |  |
| CO.O=C(O)OCC(F)F | 221 ± 3 | 18 ± 3 |  |